Computed reactions, easiest found (gas phase, no zero-point energy; reactants and products apart; from a machine-learned potential, ±0.8 kcal/mol)

**CC(=C=O)C(C)(S)NCC#N**
  CC(=C=O)C(C)([S-])[NH2+]CC#N   barrier 30.7 kcal/mol, ΔE = 20.5 kcal/mol  ([1,3] hydrogen shift)
  CC(=S)C(C)=C=O.N#CCN   barrier 35.8 kcal/mol, ΔE = 4.5 kcal/mol
  C[C@H]1C(=O)S[C@@]1(C)NCC#N   barrier 45.9 kcal/mol, ΔE = -17.9 kcal/mol
  C[C@H]1C(=O)N=C=CN[C@@]1(C)S   barrier 55.4 kcal/mol, ΔE = 15.8 kcal/mol
  C[C@H]1C(=O)N=C=CN[C@]1(C)S   barrier 59.7 kcal/mol, ΔE = 19.2 kcal/mol
  C=C(S)C(C)=C=O.N#CCN   barrier 73.2 kcal/mol, ΔE = 15.1 kcal/mol
  C.CC(=C=O)C(=S)NCC#N   barrier 78.2 kcal/mol, ΔE = -3.7 kcal/mol  (loss of methane)

**CC1=C(N)CS1.FC1C=NNC1**
  C[C@]1(N2C[C@@H](F)CN2)SCC1=N   barrier 34.0 kcal/mol, ΔE = -12.4 kcal/mol  (addition)
  C=C1SC[C@]1(N)N1C[C@H](F)CN1   barrier 39.3 kcal/mol, ΔE = -9.6 kcal/mol  (addition)